Isomers, calculated energies in kcal/mol (gas phase, no zero-point energy; best shapes found; ±0.6 kcal/mol)

C=C(C)C1(CN)CCCN1 < C=C(C)/C(CN)=N/CCC < C=C(C)C1(CN)[CH-]CC[NH2+]1 < C=C(C)C1(CN)C[CH-]C[NH2+]1
0.0, 7.9, 64.4, 66.0

---

CC[C@H](CN=O)[Si@H](N)F < CCC(N)(/C=N\O)[SiH2]F < CCC(N)(CN=O)[SiH2]F
0.0, 19.1, 35.5

---

CC=C=NC(F)CC(=O)O < CC#CN(C(=O)O)C(C)F < CC#CNC(F)CC(=O)O < CC#CN1C(F)CC1(O)O
0.0, 4.3, 8.1, 33.3

---

C#CC1=NCC(Cl)C1 < C=C=C1CC(Cl)C=N1 < C#C[C-]1CC(Cl)C=[NH+]1 < C#C[C@]1(N=C)C[C@@H]1Cl
0.0, 0.1, 27.0, 31.4

---

C#CC(F)CN=C=O < O=C1C=C=C(F)CN1 < OC1=NCC(F)=C=C1 < OC1=C=C=C(F)CN1
0.0, 15.9, 22.9, 58.5

---

NCC1C=NCC1 < N/C=C1\CCNC1 < N/C=C1/CCNC1 < C=NCC(=C)CN
0.0, 5.1, 5.4, 21.6

---

C=C/C(CC#N)=C(\C)CCl < C=NC1=C/C(=C(\C)CCl)C1 < C=C1N=CC1/C=C(\C)CCl < C/C(CCl)=C1/CC2=NCC21 < C[C@H](CCl)[C@@]12C[C@@]13N=C[C@@H]23
0.0, 28.8, 30.0, 59.4, 84.0

---

C=C1CCCCC1=N < C[C@]12C[C@H]1CCC2=N < CC[C@@H]1C[C@]1(C)C#N < C[C@@H]1C[C@H]1CCC#N < C[C@]12C[C@H]1CC=C2N < C[C@]12[C@@H]3[C@H]1CC[C@@]32N
0.0, 6.2, 6.3, 8.7, 11.0, 33.3

---

O=C1CCOCC1[SiH3] < CC([SiH3])C(=O)CC=O < CC1([SiH3])OCCC1=O < C=C([SiH3])C(=O)CCO < C=C([SiH3])C1(O)CCO1
0.0, 0.2, 2.3, 7.2, 24.3

---

O=C(O)C1=NNCC=C1 < O=C(O)C1=NN=CCC1 < C/C=C\C([N+]#N)=C(\[O-])O < O=C(O)C1=CCCN=N1 < O=C(O)C1=CCC=[NH+][N-]1 < O=C(O)[C@H]1[C@@H]2CC=NN21 < C=C/C(=N\N=C)C(=O)O
0.0, 3.2, 9.8, 10.6, 15.8, 17.3, 22.0